Computed reactions, easiest found (gas phase, no zero-point energy; products apart; closed-shell steps only; from a machine-learned potential)

reaction, barrier, reaction energy (kcal/mol)
CC1=C=NC(=S)PO1 -> CC#CN=C=S.O=P | 21.6 ± 0.6 | 0.9 ± 0.6
CC1=C=NC(=S)PO1 -> CC1(C#N)O[PH]#CS1 | 25.8 ± 2.1 | -14.3 ± 0.6
CC1=C=NC(=S)PO1 -> CC1C#[N+]C([S-])=PO1 | 29.3 ± 2.1 | 3.4 ± 2.1
CC1=C=NC(=S)PO1 -> CC1(C#N)OPC1=S | 34.1 ± 0.6 | -32.8 ± 0.6
CC1=C=NC(=S)PO1 -> CC1=C=NC(S)=PO1 | 39.4 ± 0.6 | -0.7 ± 0.6
CC1=C=NC(=S)PO1 -> C=C1OPC2(S)N=C12 | 43.4 ± 0.6 | 7.9 ± 0.6
CC1=C=NC(=S)PO1 -> CC1=C2SC3=[PH](O1)N23 | 49.1 ± 0.6 | 46.6 ± 0.6
C[C@H](Cl)[C@@H](O)OCN -> C=O.CC(Cl)C=O.N | 33.4 ± 0.6 | 30.4 ± 0.6
C[C@H](Cl)[C@@H](O)OCN -> CC(Cl)C=O.NCO | 44.8 ± 0.6 | 15.8 ± 0.6
C[C@H](Cl)[C@@H](O)OCN -> C=N.CC(Cl)C(O)O | 53.7 ± 0.6 | 17.8 ± 0.6
C[C@H](Cl)[C@@H](O)OCN -> C/C=C(/O)OCN.Cl | 66.7 ± 0.6 | 19.5 ± 0.6
C[C@H](Cl)[C@@H](O)OCN -> C/C(Cl)=C\OCN.O | 74.1 ± 0.6 | 20.1 ± 0.6
CC/C(C=O)=C/C(O)=S -> CCC1=CO[C@]2(O)S[C@H]12 | 25.4 ± 0.6 | 9.4 ± 0.6
CC/C(C=O)=C/C(O)=S -> CC/C(C=O)=C/C(=O)S | 30.0 ± 0.6 | -1.8 ± 0.6
CC/C(C=O)=C/C(O)=S -> CCC1C=C(O)SC1=O | 34.7 ± 0.6 | -13.0 ± 0.6
CC/C(C=O)=C/C(O)=S -> CCC1=COSC(O)=C1 | 38.0 ± 0.7 | 22.5 ± 0.6
CC/C(C=O)=C/C(O)=S -> CCC1=CC(=S)OC1O | 42.0 ± 0.6 | -8.0 ± 0.6
CC/C(C=O)=C/C(O)=S -> CCC(=C=O)[C@H]1S[C@@H]1O | 48.1 ± 0.6 | 17.0 ± 0.6
C=CC(S)C=C -> S[C@@H]1[C@@H]2CC[C@H]12 | 60.5 ± 2.0 | 9.9 ± 0.4
C=CC(S)C=C -> C=CC1(S)CC1 | 64.2 ± 0.4 | 3.5 ± 0.4
C=CC(S)C=C -> C#C.C/C=C\S | 72.0 ± 0.4 | 35.2 ± 0.4
C=CC(S)C=C -> C=C/C(S)=C/C | 81.6 ± 0.4 | -8.3 ± 0.4
CC1OCCC(=N)O1 -> CC1NC(=O)CCO1 | 54.3 ± 0.6 | -14.6 ± 0.6
CC1OCCC(=N)O1 -> C=COCCC(N)=O | 56.5 ± 0.6 | 0.8 ± 0.6
CC1OCCC(=N)O1 -> CC(O)OCCC#N | 59.8 ± 0.6 | 3.3 ± 0.6
CC1OCCC(=N)O1 -> CC1OCC=C(N)O1 | 66.1 ± 0.6 | 6.2 ± 0.6
CC1OCCC(=N)O1 -> CC(=O)OCCC=N | 75.1 ± 0.6 | -4.8 ± 0.6
CC1OCCC(=N)O1 -> C=CC(=N)OC(C)O | 76.2 ± 0.6 | 4.9 ± 0.6
CC1OCCC(=N)O1 -> CC(O)OCC=C=N | 78.8 ± 0.6 | 29.3 ± 0.6
CC1OCCC(=N)O1 -> CCOC(C)OC#N | 107.1 ± 0.6 | 18.1 ± 0.6
C=C(C)/C(=C/C)C1CC1 -> C=C/C=C(\CC)C(=C)C | 57.9 ± 2.0 | -10.3 ± 0.4
C=C(C)/C(=C/C)C1CC1 -> C=C/C(=C/CC)C(=C)C | 63.3 ± 0.4 | -7.5 ± 0.4
C=C(C)/C(=C/C)C1CC1 -> C=C(C)C(/C=C/C)=C/C | 64.2 ± 2.0 | -9.0 ± 0.4
C=C(C)/C(=C/C)C1CC1 -> C=CC/C(=C\C)C(=C)C | 65.3 ± 2.0 | -5.9 ± 0.4
C=C/C(S)=C/NC -> C/C=C([S-])/C=[NH+]\C | 37.5 ± 0.6 | 13.7 ± 0.5
C=C/C(S)=C/NC -> C=CC([S-])/C=[NH+]/C | 37.8 ± 0.6 | 20.8 ± 0.5
C=C/C(S)=C/NC -> CNC1CC=C1S | 38.2 ± 0.5 | 14.5 ± 0.5
C=C/C(S)=C/NC -> CN/C=C1\SC1C | 63.3 ± 0.5 | 9.9 ± 0.5
FC#CC[C@]12CNC[C@H]1C2 -> C1=C2CC2CN1.C=C=CF | 59.3 ± 0.7 | 48.4 ± 0.7
FC#CC[C@]12CNC[C@H]1C2 -> C1NCC2=C1C2.C=C=CF | 76.4 ± 0.7 | 62.4 ± 0.7
FC#CC[C@]12CNC[C@H]1C2 -> C=NCC1(CC#CF)CC1 | 108.4 ± 0.8 | 13.6 ± 0.7
FC#CC[C@]12CNC[C@H]1C2 -> C=NC[C@H]1C[C@@H]1CC#CF | 109.7 ± 0.7 | 15.0 ± 0.7
CN/C=N/CCO -> CNC1NCCO1 | 45.9 ± 0.5 | 1.3 ± 0.5
CN/C=N/CCO -> C/N=C/NCCO | 50.9 ± 0.5 | -1.0 ± 0.5
CN/C=N/CCO -> C=NCNC.C=O | 63.9 ± 0.5 | 35.5 ± 0.5
CN/C=N/CCO -> C=C/N=C/NC.O | 72.6 ± 0.5 | 9.2 ± 0.5
CN/C=N/CCO -> CN(C=N)CCO | 78.6 ± 0.5 | -1.0 ± 0.5
CN/C=N/CCO -> C/N=C/NC.C=O | 99.4 ± 0.5 | 22.2 ± 0.5
CC(C)[C@H](O)[C@@](C)(O)CO -> C/C(CO)=C(\O)C(C)C.O | 78.8 ± 0.4 | 15.8 ± 0.4
CC(C)[C@H](O)[C@@](C)(O)CO -> CC(O)(C=O)CO.CCC | 94.2 ± 0.4 | 14.6 ± 0.4
CC(C)[C@H](O)[C@@](C)(O)CO -> C=O.CC(C)[C@H](O)[C@@H](C)O | 100.7 ± 0.4 | 24.2 ± 0.4
C[C@]1(Cl)C=N[C@@H]1Cl -> C/C(Cl)=C\N=C\Cl | 30.0 ± 0.5 | -8.6 ± 0.5
C[C@]1(Cl)C=N[C@@H]1Cl -> C#N.C/C(Cl)=C\Cl | 52.2 ± 2.1 | 1.2 ± 0.5
C[C@]1(Cl)C=N[C@@H]1Cl -> C=C1C=NC1Cl.Cl | 59.6 ± 0.5 | 21.2 ± 0.5
C[C@]1(Cl)C=N[C@@H]1Cl -> [C-]#[N+][C@H](Cl)[C@@H](C)Cl | 70.8 ± 0.5 | -1.7 ± 0.5
C[C@]1(Cl)C=N[C@@H]1Cl -> CC(Cl)(Cl)C1C=N1 | 80.0 ± 0.5 | 15.6 ± 0.5
CC1=CC=CP(C)C1 -> C=C(C)/C=C\C=P/C | 43.6 ± 0.6 | 23.8 ± 0.6
CC1=CC=CP(C)C1 -> CC1=CP(C)CC=C1 | 45.5 ± 0.6 | 0.6 ± 0.6
CC1=CC=CP(C)C1 -> CC1(C)C=CC=PC1 | 54.2 ± 0.6 | 4.8 ± 0.6
CC1=CC=CP(C)C1 -> C[C@H]1C=C[C@@H]2CP2C1 | 63.4 ± 2.1 | 7.2 ± 0.6
CC1=CC=CP(C)C1 -> C=C1C=CCP(C)C1 | 65.1 ± 0.6 | 1.1 ± 0.6
CC1=CC=CP(C)C1 -> CC1C=CC=P(C)=C1 | 68.5 ± 2.1 | 40.1 ± 0.6
CC1=CC=CP(C)C1 -> CC1=CCC=P(C)=C1 | 69.5 ± 0.6 | 40.6 ± 0.6
CC1=CC=CP(C)C1 -> CP1C=C[C@H]2C[C@H]2C1 | 75.2 ± 2.1 | 12.5 ± 0.6